Calculated relative energies of isomers, kcal/mol (electronic energies, gas phase; best shapes found; ±0.6 kcal/mol)

CC1C(=N)COC1=O  0.0
COC(=O)C(C)C#N  0.9
COC(=O)C(C)=C=N  19.9
CO/C(O)=C(/C)C#N  20.3
[C-]#[N+]CCC(=O)OC  21.1
CC=C=NC(=O)OC  28.1

---

C=C1SC12OCN=C2Cl  0.0
C#CC1(S)OCN=C1Cl  15.3
C#CC(=S)OC/N=C/Cl  20.7
C#C[C@@]12OCN[C@]1(Cl)S2  21.8
C#CC(=O)C(S)(Cl)N=C  22.8
C#CC(=S)/C(Cl)=N\CO  26.2

---

CC1C=CCC1=N  0.0
C=CCC(C)C#N  0.8
C=CCN=C=CC  33.7

---

C=NC(C)CCC(N)=O  0.0
C[C@@H]1CC[C@@]2(N)OCN12  19.6
C=CCCC1(N)NCO1  35.7

---

BOCC(C)C=N  0.0
CC1(CN)BOC1  0.1
BOC/C(C)=C\N  0.4
BOCC1(C)CN1  13.2

---

CC(=O)NC(C#N)COC(C)=O  0.0
CC(=O)OCC(C#N)/N=C(\C)O  11.7
C=C1NC(COC(C)=O)C(=N)O1  20.1

---

CC1=CC(=N)C(P(C)C)C1  0.0
C=C(C)CC(C#N)P(C)C  6.3
CP(C)C1(C#N)CC1(C)C  8.1
C=C1CC(=N)C(P(C)C)C1  8.5
C=C(C)CC(=C=N)P(C)C  30.5

---

N#CCCCC(=O)O  0.0
O=C1CCCC(O)=N1  2.3
N=C1CCC1C(=O)O  23.2
N=C1CCC=C(O)O1  25.0
N#CCCC=C(O)O  26.0
N=C=CCCC(=O)O  27.7
OC1(O)CCC=C=N1  63.6

---

C[C@@]12CC[C@@H](CN1)C2  0.0
CC1=NCCCCC1  3.5
C=NC1(C)CCCC1  11.1

---

FC1=C2CCC2=CN1  0.0
FC1=NCC2=C1CC2  3.0
FC1=C2CCC2C=N1  5.2